Loss of ethanol, calculated (electronic energies, gas phase; products apart; closed-shell steps only; ±1.8 kJ/mol)

barrier, reaction energy in kJ/mol
CCOC([SiH3])S | CCO.[SiH3]C=S | 165 | 75
CCOCNS | C=NS.CCO | 240 | 62
CCOS/C=N\CO | CCO.OCN=C=S | 245 | -45
CCO[C@@H](CC)[Si@](C)(O)F | C/C=C\[Si](C)(O)F.CCO | 264 | 48
CCOC([SiH3])S | CCO.[SiH2]=CS | 272 | 140